Calculated relative energies of isomers, kJ/mol (gas phase, no zero-point energy; best shapes found; ±2 kJ/mol)

| isomer | energy |
|---|---|
| COC1(N)N=C(C)CS1 | 0 |
| COC(=N)/N=C(/C)CS | 32 |
| C=C1CSC(N)(OC)N1 | 34 |
| COC(=N)SCC(C)=N | 40 |

| isomer | energy |
|---|---|
| ClCCC1CS1 | 0 |
| C=C(S)CCCl | 12 |
| S/C=C\CCCl | 15 |
| S/C=C/CCCl | 17 |
| SC/C=C/CCl | 18 |

| isomer | energy |
|---|---|
| OCC(O)CNCCl | 0 |
| NCC(O)COCCl | 20 |
| [NH3+]C[C-](O)COCCl | 328 |

| isomer | energy |
|---|---|
| C=C(CCC)C(=O)C#N | 0 |
| C=C=C(C#N)OCCC | 141 |
| C=C=C1[C]NC(CC)O1 | 252 |

| isomer | energy |
|---|---|
| CC1(C)N=CC(=O)C1S | 0 |
| C[C@@H]1CN=CC(=O)[C@H]1S | 11 |
| C=C1C[C@@H](N)C(=O)[C@@H]1S | 22 |
| C=C1CNCC(=O)C1S | 48 |
| CC1(C)SC1C(=O)C=N | 55 |
| C=C(C)C(S)C(=O)C=N | 77 |
| C=C(C)C(S)C(O)=C=N | 176 |

| isomer | energy |
|---|---|
| CC1=CC(=S)C(=O)OC1C | 0 |
| CC1=CCC=C(S)C(=O)O1 | 29 |
| C[C@@H]1OC(=O)C(=S)[C@@H]2C[C@H]12 | 43 |
| C=C[C@H]1C[C@H]1C(=S)C(=O)O | 85 |

| isomer | energy |
|---|---|
| C1CCC2(CC1)CS2 | 0 |
| SCC1=CCCCC1 | 17 |
| SC=C1CCCCC1 | 18 |
| SC[C@@]12CCC[C@@H]1C2 | 60 |
| C=CCCCC(=C)S | 113 |
| [CH2-][S+]=C1CCCCC1 | 167 |

| isomer | energy |
|---|---|
| C/C=N\C(C)=C(C)C | 0 |
| C=C/N=C(/C)C(C)C | 5 |
| C=CNC(=C)C(C)C | 13 |

| isomer | energy |
|---|---|
| N=C1COC=N[SiH2]C1 | 0 |
| N=C1N=C(C[SiH3])CO1 | 43 |
| N#COCC(=N)C[SiH3] | 149 |
| C=C(C[SiH3])NN=C=O | 175 |

| isomer | energy |
|---|---|
| C/C(O)=C(/N)PS | 0 |
| CC(O)C(N)=[PH]=S | 34 |
| CC(O)(S)C(N)=P | 67 |
| C/C(O)=C(/[NH3+])[P-]S | 151 |